Easiest reactions found, calculated (gas phase, electronic energies; products apart, ions in contact; closed-shell steps only)

Start: FC1=NOCC1
→ FC1=CC[OH+][N-]1: barrier 72 ± 1 kcal/mol, ΔE = 59 ± 1 kcal/mol  (hydrogen shift)
→ C/C=C(/F)N=O: barrier 81 ± 1 kcal/mol, ΔE = 21 ± 1 kcal/mol
→ C=CC(F)N=O: barrier 87 ± 1 kcal/mol, ΔE = 26 ± 1 kcal/mol
→ F/N=C1\CCO1: barrier 96 ± 2 kcal/mol, ΔE = 25 ± 1 kcal/mol

---

Start: CS(=O)C1=NOCC1
→ C[S+]=O.N#CCC[O-]: barrier 42 ± 2 kcal/mol, ΔE = 22 ± 2 kcal/mol
→ [CH2-][S+](O)C1=NOCC1: barrier 52 ± 1 kcal/mol, ΔE = 29 ± 1 kcal/mol  ([1,3] hydrogen shift)
→ CS(=O)N1[C]CCO1: barrier 59 ± 1 kcal/mol, ΔE = 38 ± 1 kcal/mol  ([1,2] shift of a group)
→ C/C=C(\N=O)S(C)=O: barrier 77 ± 1 kcal/mol, ΔE = 20 ± 1 kcal/mol
→ C=CC(N=O)S(C)=O: barrier 82 ± 1 kcal/mol, ΔE = 28 ± 1 kcal/mol

---

Start: C=CCC1=NOCC1
→ C=C/C=C1\CCON1: barrier 70 ± 1 kcal/mol, ΔE = 12 ± 1 kcal/mol  ([1,3] hydrogen shift)
→ C=CCC1=CC[OH+][N-]1: barrier 72 ± 1 kcal/mol, ΔE = 59 ± 1 kcal/mol  (hydrogen shift)
→ C=CC/C(=C/C)N=O: barrier 81 ± 1 kcal/mol, ΔE = 23 ± 1 kcal/mol
→ C=CCC(C=C)N=O: barrier 84 ± 1 kcal/mol, ΔE = 30 ± 1 kcal/mol
→ C=CC[C@@]12C[C@@H]1ON2: barrier 98 ± 1 kcal/mol, ΔE = 49 ± 1 kcal/mol

---

Start: CC(=O)OC1=NOCC1
→ C=C=O.O=C1CCON1: barrier 45 ± 1 kcal/mol, ΔE = 27 ± 1 kcal/mol  (loss of ketene)
→ CC(=O)OC1=CC[OH+][N-]1: barrier 72 ± 1 kcal/mol, ΔE = 60 ± 1 kcal/mol  (hydrogen shift)
→ C=C(O)OC1=NOCC1: barrier 77 ± 1 kcal/mol, ΔE = 22 ± 1 kcal/mol  ([1,3] hydrogen shift)
→ C/C=C(\N=O)OC(C)=O: barrier 80 ± 1 kcal/mol, ΔE = 21 ± 1 kcal/mol
→ C=CC(N=O)OC(C)=O: barrier 84 ± 1 kcal/mol, ΔE = 25 ± 1 kcal/mol

---

Start: N#CC1=NOCC1
→ N#CC1=CC[OH+][N-]1: barrier 73 ± 1 kcal/mol, ΔE = 58 ± 1 kcal/mol  (hydrogen shift)
→ C/C=C(/C#N)N=O: barrier 76 ± 1 kcal/mol, ΔE = 21 ± 1 kcal/mol
→ C=CC(C#N)N=O: barrier 83 ± 1 kcal/mol, ΔE = 29 ± 1 kcal/mol

---

Start: COC1=NOCC1
→ CN1OCCC1=O: barrier 62 ± 1 kcal/mol, ΔE = -14 ± 1 kcal/mol  ([1,3] shift of a group)
→ COC1(N=O)CC1: barrier 64 ± 2 kcal/mol, ΔE = 35 ± 1 kcal/mol  ([1,3] shift of a group)
→ COC1=CC[OH+][N-]1: barrier 72 ± 1 kcal/mol, ΔE = 63 ± 1 kcal/mol  (hydrogen shift)
→ C/C=C(\N=O)OC: barrier 84 ± 1 kcal/mol, ΔE = 27 ± 1 kcal/mol
→ C=CC(N=O)OC: barrier 89 ± 1 kcal/mol, ΔE = 33 ± 1 kcal/mol